Lowest calculated barriers found (gas phase, no zero-point energy; products apart; closed-shell steps only; from a machine-learned potential)

From C=C/C(=N\C)NP
- C=N/C(=C\C)NP: activation energy 168 ± 2 kJ/mol; ΔE +23 ± 2 kJ/mol  ([1,5] hydrogen shift)
- C=C/C(=N\P)NC: activation energy 175 ± 2 kJ/mol; ΔE -4 ± 2 kJ/mol  ([1,3] hydrogen shift)

From C/C=C(\F)C(C)=C=CS
- CC/C(F)=C(/C)C1=CS1: activation energy 137 ± 3 kJ/mol; ΔE +55 ± 3 kJ/mol
- C/C=C(F)/C(C)=C\C=S: activation energy 189 ± 3 kJ/mol; ΔE -69 ± 3 kJ/mol  ([1,3] hydrogen shift)
- C=C/C(F)=C(C)\C=C/S: activation energy 293 ± 3 kJ/mol; ΔE -55 ± 3 kJ/mol  ([1,5] hydrogen shift)

From O=C1C(CO)=CSC/C1=C/F
- [O-]CC1=C(O)/C(=C\F)C[S+]=C1: activation energy 275 ± 9 kJ/mol; ΔE +263 ± 3 kJ/mol  ([1,5] hydrogen shift)
- C=C=CF.O=C=C(C=S)CO: activation energy 316 ± 3 kJ/mol; ΔE +248 ± 3 kJ/mol  (retro-[4+2] cycloaddition)
- O=C1/C(=C\F)C[S+]=CC1C[O-]: activation energy 346 ± 9 kJ/mol; ΔE +331 ± 9 kJ/mol  ([1,3] hydrogen shift)
- C=O.O=C1C=CSC/C1=C/F: activation energy 372 ± 3 kJ/mol; ΔE +94 ± 3 kJ/mol  (loss of formaldehyde)